C=CCC(C)=O with 5 partners: lowest calculated barriers found (gas phase, no zero-point energy; relative to separate molecules; ±0.5 kcal/mol)

| partner | products | barrier (kcal/mol) | reaction energy (kcal/mol) |
|---|---|---|---|
| nitrone | CC(=O)CC1CCN(C)O1 | 13.4 | -33.0 |
| N,N-dimethylvinylamine | CC(=O)/C=C/CC(C)N(C)C | 29.6 | -22.0 |
| furan | C=CC[C@@]1(C)O[C@@H]2C=C[C@H]1O2 | 30.1 | 5.9 |
| ammonia | C=CCC(C)(N)O | 31.5 | -8.8 |
| phosphine | CC(=O)CC(C)P | 45.8 | -26.3 |